Loss of ethylene, calculated barrier (electronic energies, gas phase; closed-shell steps only)

(barrier; eV)
CCOC#CN(C=N)CC>>C=C.CCN(C=N)C=C=O  1.54 ± 0.03
CCSC=C=CO>>C=C.O/C=C\C=S  1.94 ± 0.02
CCOC#CN(C=N)CC>>C=C.CCOC#C/N=C/N  2.41 ± 0.03
CC/C=C(\F)C(CC)CCl>>C=C.CCC/C(F)=C/CCl  2.64 ± 0.03
C/C=C(\CCC)C(C)N>>C=C.C=C(CC)C(C)N  2.69 ± 0.03
C#CC(F)(Br)CC>>C=C.C=C=C(F)Br  2.72 ± 0.02
C#CC(=O)CCCl>>C=C.O=C=C=CCl  2.86 ± 0.02
CC[C@]1(OC)N[C@@H](Cl)C=C1C>>C=C.COC1=C(C)CC(Cl)N1  2.93 ± 0.03
C/C=C/C(C)(F)OCC>>C/C=C/C(C)(O)F.C=C  3.08 ± 0.03
CCOC1C=C1>>C=C.OC1C=C1  3.09 ± 0.01
CC/C=C/COCC>>C=C.CC/C=C/CO  3.11 ± 0.01
CCN1NCCCC(C)C1=O>>C=C.CC1CCCNNC1=O  4.01 ± 0.03